Easiest reactions found, calculated (gas phase, electronic energies; relative to separate molecules)

{
 "reactant": "C=CN(C)C.CSCC#N",
 "reactions_ev": [
  {
   "product": "CSC=C=NC(C)N(C)C",
   "barrier": 1.22,
   "reaction_energy": 0.18,
   "error": 0.03,
   "type": "addition"
  },
  {
   "product": "CSC=C=NCCN(C)C",
   "barrier": 2.28,
   "reaction_energy": 0.46,
   "error": 0.03,
   "type": "addition"
  },
  {
   "product": "CC(CSCC#N)N(C)C",
   "barrier": 2.62,
   "reaction_energy": -0.81,
   "error": 0.03,
   "type": "addition"
  }
 ]
}
{
 "reactant": "C=CN(C)C.N#CCS",
 "reactions_ev": [
  {
   "product": "CC(N=C=CS)N(C)C",
   "barrier": 1.21,
   "reaction_energy": 0.18,
   "error": 0.03,
   "type": "addition"
  },
  {
   "product": "CN(C)CCN=C=CS",
   "barrier": 2.25,
   "reaction_energy": 0.37,
   "error": 0.03,
   "type": "addition"
  },
  {
   "product": "CN(C)CCSCC#N",
   "barrier": 2.49,
   "reaction_energy": -0.85,
   "error": 0.03,
   "type": "addition"
  }
 ]
}
{
 "reactant": "C=CN(C)C.N#CCF",
 "reactions_ev": [
  {
   "product": "CC(N=C=CF)N(C)C",
   "barrier": 1.53,
   "reaction_energy": 0.43,
   "error": 0.03,
   "type": "addition"
  },
  {
   "product": "CN(C)CCN=C=CF",
   "barrier": 2.31,
   "reaction_energy": 0.65,
   "error": 0.03,
   "type": "addition"
  },
  {
   "product": "CN(C)C(F)CCC#N",
   "barrier": 2.57,
   "reaction_energy": -1.56,
   "error": 0.03
  },
  {
   "product": "C=C/N=C(/CF)N(C)C",
   "barrier": 2.71,
   "reaction_energy": -0.44,
   "error": 0.03
  },
  {
   "product": "C/N=C\\C/C(CF)=N\\C",
   "barrier": 3.36,
   "reaction_energy": -0.43,
   "error": 0.09
  }
 ]
}
{
 "reactant": "C=CN(C)C.CC#CCC#N",
 "reactions_ev": [
  {
   "product": "CC(=C=CC#N)C(C)N(C)C",
   "barrier": 1.24,
   "reaction_energy": -0.99,
   "error": 0.03,
   "type": "addition"
  }
 ]
}